Calculated relative energies of isomers, kcal/mol (gas phase, no zero-point energy; best shapes found)

| isomer | energy |
|---|---|
| CC(=O)/C=C1/OC[C@H](C)[C@H]1Cl | 0.0 |
| CC(=O)/C=C/[C@@]1(Cl)[C@@H](C)[C@H]1O | 24.5 ± 0.8 |
| CC(=O)C=C=C(Cl)C(C)CO | 28.4 ± 0.8 |

---

| isomer | energy |
|---|---|
| C=C1C=NN2CC12 | 0.0 |
| C#CC/C=N/N=C | 18.3 ± 0.5 |
| C1=C2CC2N=NC1 | 24.5 ± 0.5 |
| C1=NN2[C@H]3C[C@]32C1 | 30.9 ± 0.5 |

---

| isomer | energy |
|---|---|
| CC(C=N)B(N)O | 0.0 |
| C/C(=C\N)B(N)O | 0.2 ± 0.5 |
| CC1(CN)OB1N | 33.6 ± 0.5 |
| CC(C=[NH2+])[B-](=N)O | 48.2 ± 0.5 |

---

| isomer | energy |
|---|---|
| CNC1OC(C)(C)S[SiH2]1 | 0.0 |
| CN[C@H]1O[C@](C)(S)C[SiH2]1 | 17.6 ± 0.6 |
| CNC(O)[SiH2]CC(C)=S | 23.3 ± 0.6 |
| CNC(O)[SiH2]/C=C(/C)S | 27.7 ± 0.6 |
| C=C(S)C[SiH2]C(O)NC | 29.3 ± 0.6 |
| CN/C=[SiH]/CC(C)(O)S | 42.1 ± 0.6 |

---

| isomer | energy |
|---|---|
| C=C(C)C1CCN=C1F | 0.0 |
| C=CCC1CCN=C1F | 2.5 ± 0.6 |
| FC1=NCCC1C1CC1 | 8.5 ± 0.6 |
| C=N/C(F)=C(\C)C1CC1 | 29.1 ± 0.6 |

---

| isomer | energy |
|---|---|
| O=P(O)(O)OP(=O)(O)OC[SiH3] | 0.0 |
| O=P(O)(O)O[PH]1(O)OC[SiH2]O1 | 4.5 ± 0.8 |
| O=P1(O)OC[SiH2]O[PH](O)(O)O1 | 4.7 ± 0.8 |
| O=P([O-])(OC[SiH3])O[P+](O)(O)O | 10.9 ± 0.8 |

---

| isomer | energy |
|---|---|
| CC(=O)C1CCCSN1 | 0.0 |
| CC(=O)C1CCCNS1 | 3.2 ± 0.6 |
| C[C@]1(O)[C@H]2CC[C@@H]1NS2 | 6.1 ± 0.6 |

---

| isomer | energy |
|---|---|
| C=NC1(C=C=N)CON1 | 0.0 |
| C1=CC2(CON2)NCN=1 | 13.6 ± 0.7 |
| [NH-]OCC1=CC#[N+]CN1 | 24.1 ± 2.1 |
| C1#[N+]CNC2(C1)CO[N-]2 | 26.1 ± 2.1 |

---

| isomer | energy |
|---|---|
| CC1=CC(C)(CC(=O)O)CO1 | 0.0 |
| CC1=C(O)C(C)(CO)CC1=O | 0.4 ± 0.4 |
| CC#CC(C)(CO)CC(=O)O | 26.0 ± 0.4 |

---

| isomer | energy |
|---|---|
| C=C1CC(C(=O)O)C1 | 0.0 |
| C=C1CC(=C(O)O)C1 | 28.5 ± 0.3 |
| OC(O)=C1C[C@H]2C[C@@H]12 | 36.0 ± 0.3 |
| OC1(O)C[C@@]23C[C@@]12C3 | 50.8 ± 0.3 |